Lowest calculated barriers found (electronic energies, gas phase; products apart; closed-shell steps only; from a machine-learned potential)

Start: CCCC(F)Cl
- CC/C=C/F.Cl: ΔE 0.90 ± 0.02 eV; barrier 2.55 ± 0.02 eV
- CC/C=C\F.Cl: ΔE 0.88 ± 0.02 eV; barrier 2.56 ± 0.02 eV
- CC/C=C\Cl.F: ΔE 0.64 ± 0.02 eV; barrier 2.88 ± 0.02 eV
- CC/C=C/Cl.F: ΔE 0.66 ± 0.02 eV; barrier 2.89 ± 0.02 eV
- C[C@@H]1C[C@H]1F.Cl: ΔE 1.23 ± 0.02 eV; barrier 3.06 ± 0.02 eV
- CCC(F)CCl: ΔE 0.00 ± 0.02 eV; barrier 3.54 ± 0.02 eV
- C=CF.CCCl: ΔE 1.14 ± 0.02 eV; barrier 4.18 ± 0.02 eV

Start: C[C@@H]1C[C@]1(Cl)[C@@H](C)O
- C/C(O)=C1/CC1C.Cl: ΔE 1.01 ± 0.02 eV; barrier 2.86 ± 0.03 eV
- CC1=C(C(C)O)C1.Cl: ΔE 1.75 ± 0.02 eV; barrier 2.89 ± 0.02 eV
- C/C(O)=C(/Cl)C(C)C: ΔE -0.58 ± 0.02 eV; barrier 3.14 ± 0.09 eV
- C=C[C@@]1(Cl)C[C@H]1C.O: ΔE 0.70 ± 0.02 eV; barrier 3.15 ± 0.02 eV
- CC=O.C[C@@H]1C[C@H]1Cl: ΔE 0.73 ± 0.02 eV; barrier 3.81 ± 0.02 eV